Partners for CN(C)C1CS1: lowest computed barriers found (gas phase, no zero-point energy; relative to the pair in contact; products in contact; machine-learned potential, ±0.6 kcal/mol)

| partner | products | barrier (kcal/mol) | reaction energy (kcal/mol) |
|---|---|---|---|
| cyanomethanide | CN(C)C([S-])CCC#N | 6 | -42 |
| ammonium | C[NH+](C)C1CS1.N | 4 | -32 |
| methoxide | COCC([S-])N(C)C | 2 | -33 |
| acetaldehyde enolate | C=COCC([S-])N(C)C | 14 | -10 |
| cyanide | CN(C)C([S-])CC#N | 12 | -27 |
| hydroxide | CN(C)[C]C[S-].O | 3 | -3 |